Computed reactions and their energies (gas phase, no zero-point energy; closed-shell steps only; ±0.03 eV)

reactant: N=C(F)C(/N=C(/Cl)[CH3:1])=[O:2]
product: N=C(F)/C(=N/C(Cl)=[CH2:1])[OH:2]
bonds: broken C1–H3; formed O2–H3
reaction energy: 0.41 eV

reactant: O=C(/N=C(/Cl)[CH3:1])C(F)=[NH:2]
product: [O-]/C(=N/C(Cl)=[CH2:1])C(F)=[NH2+:2]
bonds: broken C1–H3; formed N2–H3
reaction energy: 1.52 eV

reactant: C[CH2:1][Si:2]1(C=O)CCC[S:3][CH2:4]1
product: C[CH2:1][CH2:4][Si:2]1(C=O)CCC[S:3]1
bonds: broken C1–Si2, S3–C4; formed C1–C4, Si2–S3
reaction energy: -0.70 eV

reactant: CC[Si]1(C=O)CC[CH2:1][S:2][CH2:3]1
product: CC[Si](C=O)(CC[CH:1]=[S:2])[CH3:3]
bonds: broken C1–H4, S2–C3; formed C3–H4
reaction energy: 0.71 eV

reactant: CC[Si:1]1(C=O)CSC[CH2:3][CH2:2]1
product: CC[SiH:1](C=O)CSC[CH:3]=[CH2:2]
bonds: broken Si1–C2, C3–H4; formed Si1–H4
reaction energy: 1.26 eV

reactant: CC[Si:1]1([CH:2]=O)CSCC[CH2:3]1
product: CC[Si:1](CSCC[CH3:3])=[C:2]=O
bonds: broken Si1–C3, C2–H4; formed C3–H4
reaction energy: 1.44 eV